Loss of ammonia: 12 computed examples (gas phase, electronic energies; products apart; closed-shell steps only; machine-learned potential, ±0.02 eV)

reaction energy, barrier in eV
CSC(=O)/C(=C/O)CN>>C=C(C=O)C(=O)SC.N  0.72  1.03
C[C@H]1O[C@@]1(N)O>>CC1OC1=O.N  0.45  1.79
CS/C(C#N)=C(\Br)C(N)N>>CS/C(C#N)=C(\Br)C=N.N  0.52  2.48
N[C@H]1NCC(O)=C1[C@H]1CN1>>N.OC1=C(C2CN2)C=NC1  0.57  2.50
CC(=O)C(C)N(C)N>>C/N=C(\C)C(C)=O.N  -0.65  2.61
CNC(N)(N)NC>>C/N=C(\N)NC.N  0.09  2.64
CC1=C(CCN)C(N)O1>>C=CC1=C(C)OC1N.N  0.48  3.09
CC(F)C(C)(N)N>>C=C(N)C(C)F.N  0.71  3.09
CC(=O)C(C)N(C)N>>C=NC(C)C(C)=O.N  -0.44  3.10
CC#CN(N)CCC>>CC#C/N=C/CC.N  -0.62  3.32
CC[C@]1(F)C[C@H]1ON>>CCC1(F)CC1=O.N  -0.76  3.33
CC(=N)OCOC(C)N>>C=COCOC(C)=N.N  0.93  3.53